Lowest calculated barriers found (gas phase, electronic energies; products apart; closed-shell steps only; from a machine-learned potential, ±2 kJ/mol)

Reactions of C[C@]1(F)C=NC[C@@H]1O
- CC1=C(O)CN=C1.F: barrier 250 kJ/mol; ΔE 21 kJ/mol
- C=C1C=NCC1O.F: barrier 252 kJ/mol; ΔE 57 kJ/mol
- CC1=CN=CC1O.F: barrier 280 kJ/mol; ΔE 61 kJ/mol
- CC1(F)C=CN=C1.O: barrier 309 kJ/mol; ΔE 66 kJ/mol
- C=NCC(C)(F)C=O: barrier 326 kJ/mol; ΔE 49 kJ/mol
- C[C@]1(F)[C@H]2NC[C@@H]1O2: barrier 329 kJ/mol; ΔE 91 kJ/mol
- [C-]#[N+]C[C@H](O)[C@@H](C)F: barrier 350 kJ/mol; ΔE 63 kJ/mol
- C.OC1C=NC=C1F: barrier 357 kJ/mol; ΔE 126 kJ/mol

Reactions of CC#COCCN(C=N)NC
- C=N.CC#COCC/N=C/N: barrier 201 kJ/mol; ΔE -21 kJ/mol
- C=N.CC#COCC/N=C\N: barrier 231 kJ/mol; ΔE -19 kJ/mol
- CC#COC/C=N/C=N.CN: barrier 238 kJ/mol; ΔE 9 kJ/mol
- C=COC#CC.CNNC=N: barrier 354 kJ/mol; ΔE 73 kJ/mol

Reactions of N[C@H](O)[C@H](N)CO
- N.NC(C=O)CO: barrier 165 kJ/mol; ΔE 45 kJ/mol
- N=CC(N)CO.O: barrier 235 kJ/mol; ΔE 54 kJ/mol
- N[C-](CO)C([NH3+])O: barrier 305 kJ/mol; ΔE 245 kJ/mol
- C=C(N)C(N)O.O: barrier 315 kJ/mol; ΔE 33 kJ/mol
- N[C-](O)C([NH3+])CO: barrier 326 kJ/mol; ΔE 284 kJ/mol
- NC=O.NCCO: barrier 356 kJ/mol; ΔE 11 kJ/mol
- C=O.NCC(N)O: barrier 416 kJ/mol; ΔE 86 kJ/mol